[1,2] hydrogen shift, calculated barrier and reaction energy (gas phase, electronic energies; closed-shell steps only)

(barrier, reaction energy; kJ/mol)
C=CC/C(CCF)=N/[OH2+] → C=CC/C(CCF)=[NH+]/O: 143 ± 3, -82 ± 3
N#Cc1ccc(C/C(=N/[OH2+])C(F)F)cc1 → N#Cc1ccc(C/C(=[NH+]/O)C(F)F)cc1: 154 ± 5, -99 ± 4
CC=C=C1NN1C → CC=C=C1[N-][NH+]1C: 189 ± 2, 78 ± 2
[BH3-]N=[N+]=CC → BN/N=C/C: 36 ± 2, -210 ± 2
COc1ccc(/C(C)=N/[OH2+])cc1 → COc1ccc(/C(C)=[NH+]/O)cc1: 111 ± 4, -130 ± 4
CS/C(C)=N\[OH2+] → CS/C(C)=[NH+]\O: 120 ± 2, -116 ± 2